Lowest calculated barriers found (gas phase, no zero-point energy; products apart; closed-shell steps only; from a machine-learned potential, ±3 kJ/mol)

Reactions of C=C1CN(O)C(C)(OCC)N1
  C=C1C=NC(C)(OCC)N1.O   activation energy 248 kJ/mol, ΔE -126 kJ/mol
  CCOC1(C)N=C(C)CN1O   activation energy 283 kJ/mol, ΔE -29 kJ/mol
  C.C=C1CN(O)C(OCC)=N1   activation energy 374 kJ/mol, ΔE 24 kJ/mol
  C=C1C[NH+]([O-])C(C)(OCC)N1   activation energy 411 kJ/mol, ΔE 62 kJ/mol
  C=C(C)NC(C)(N=O)OCC   activation energy 442 kJ/mol, ΔE 73 kJ/mol